Isomers, calculated energies in eV (electronic energies, gas phase; best shapes found; machine-learned potential)

C=C(C)C1=CCOC1=S < C=C1CSC2OCC=C12 < C=C(C)C(=C=S)CC=O < S=C1OCCC1=C1CC1 < C=C(C)C(=C=S)/C=C\O
0.00, 0.48 ± 0.03, 0.78 ± 0.03, 0.96 ± 0.03, 0.97 ± 0.03

N=C1O[C@H]2CC(=S)[C@]1(F)C2 < C[C@]12OC=C[C@@]1(F)C(=N)S2 < C=C(SC#N)C(F)CC=O < C=C1SC(=N)C1(F)CC=O < C=C1SC2=N[C@H](O)C[C@@]12F
0.00, 0.25 ± 0.03, 0.58 ± 0.03, 0.72 ± 0.03, 1.10 ± 0.03

FC1=N[C@H]2C[C@H]2N1 < FC1=N[C@@H]2N[C@@H]2C1 < N=CC1CC(F)=N1 < F[C@]12C[C@H](C=N1)N2
0.00, 0.15 ± 0.02, 0.44 ± 0.02, 0.84 ± 0.02

O[SiH2]CCBr < OCC([SiH3])Br < OC([SiH3])CBr
0.00, 1.81 ± 0.02, 1.97 ± 0.02